Isomers, calculated energies in kcal/mol (electronic energies, gas phase; best shapes found; machine-learned potential, ±0.5 kcal/mol)

C#CC(O)(O)OCCCC < CCCCOC=C=C(O)O < C=C1OC1(O)OCCCC
0, 2, 4